Calculated reactions, lowest barriers found (electronic energies, gas phase; reactants and products apart; closed-shell steps only; from a machine-learned potential)

Start: CC1(Br)C=C1.N=CC1NO1
- Br.CC1=C[C@@H]1N1O[C@H]1C=N: activation energy 56 ± 3 kJ/mol, reaction energy -24 ± 3 kJ/mol
- C[C@@]1(Br)C[C@H]1N/C=C1/NO1: activation energy 176 ± 3 kJ/mol, reaction energy -112 ± 3 kJ/mol
- C[C@@]1(Br)C[C@@H]1N1O[C@@H]1C=N: activation energy 282 ± 3 kJ/mol, reaction energy -169 ± 3 kJ/mol
Start: C[C@@H](C1=CS1)[C@H](O)S
- C/C=C1\CS1.OC=S: activation energy 120 ± 2 kJ/mol, reaction energy -43 ± 3 kJ/mol
- C[C@@H](C=C=S)[C@H](O)S: activation energy 131 ± 9 kJ/mol, reaction energy -108 ± 2 kJ/mol
- C/C=C1\CS1.O=CS: activation energy 137 ± 2 kJ/mol, reaction energy -47 ± 3 kJ/mol
- CC(C=S)C1=CS1.O: activation energy 176 ± 2 kJ/mol, reaction energy 62 ± 2 kJ/mol
- CC(=C=CS)C(O)S: activation energy 177 ± 3 kJ/mol, reaction energy -63 ± 2 kJ/mol
- CC(C=O)C1=CS1.S: activation energy 210 ± 2 kJ/mol, reaction energy 58 ± 2 kJ/mol
Start: CNC1CCC=C1OC
- C=N.COC1=CCCC1: activation energy 227 ± 3 kJ/mol, reaction energy 71 ± 3 kJ/mol
- CN.COC1=CCC=C1: activation energy 258 ± 3 kJ/mol, reaction energy 64 ± 3 kJ/mol
- CC/C=C(\C=N\C)OC: activation energy 426 ± 3 kJ/mol, reaction energy 44 ± 3 kJ/mol
Start: CC(=S)CC=O.OCC1(F)CN1
- CC(=S)C[C@@H](O)N1C[C@]1(F)CO: activation energy 124 ± 4 kJ/mol, reaction energy -52 ± 4 kJ/mol
- C=C(C)S.O=CF.OCC1=NC1: activation energy 223 ± 4 kJ/mol, reaction energy 93 ± 4 kJ/mol
- C[C-](CC=O)[SH+]N1CC1(F)CO: activation energy 247 ± 4 kJ/mol, reaction energy 165 ± 4 kJ/mol
- CC(C)=S.O=COCC1(F)CN1: activation energy 264 ± 4 kJ/mol, reaction energy -48 ± 4 kJ/mol
Start: N=CC1(F)C=NC=C1O
- N=CC1(O)C=NC=C1F: activation energy 123 ± 3 kJ/mol, reaction energy 0 ± 3 kJ/mol
- N=CC1N=CC(O)=C1F: activation energy 132 ± 3 kJ/mol, reaction energy -21 ± 3 kJ/mol
- N/C=C(F)/C=N\C=C=O: activation energy 165 ± 3 kJ/mol, reaction energy 20 ± 3 kJ/mol
- N=CC1=C(O)C=NC1F: activation energy 193 ± 3 kJ/mol, reaction energy -47 ± 3 kJ/mol
- N=CC1=CN=CC1(O)F: activation energy 212 ± 3 kJ/mol, reaction energy -32 ± 3 kJ/mol
- O[C@@]12C=N[C@H]3[C@@H](N1)[C@]32F: activation energy 223 ± 3 kJ/mol, reaction energy 84 ± 3 kJ/mol
- O[C@@]12C=N[C@H]3N[C@@H]1[C@]32F: activation energy 226 ± 3 kJ/mol, reaction energy 141 ± 3 kJ/mol
- N=CC1(F)CN=CC1=O: activation energy 359 ± 3 kJ/mol, reaction energy -50 ± 3 kJ/mol
Start: C/C(S[SiH3])=C1/C[C@@H](C)[C@@H]1C
- CC(=S)C1=C[C@@H](C)[C@@H]1C.[SiH4]: activation energy 258 ± 3 kJ/mol, reaction energy 170 ± 3 kJ/mol
Start: CC(C)C1=CC([O-])(F)OC1=O
- CC(C)C1=C([O-])OC(=O)C1F: activation energy 44 ± 3 kJ/mol, reaction energy 16 ± 3 kJ/mol
Start: CO[C@@H]1C[C@]1(C)CP
- C=C(CP)CCOC: activation energy 273 ± 2 kJ/mol, reaction energy -24 ± 2 kJ/mol
- CO[C@H](C)[C@@]1(C)CP1: activation energy 280 ± 2 kJ/mol, reaction energy -52 ± 2 kJ/mol
- COC/C=C(/C)CP: activation energy 304 ± 2 kJ/mol, reaction energy -26 ± 2 kJ/mol